Computed reactant, transition state and product (gas phase, electronic energies; ±0.8 kcal/mol)

C=CC#CC1=NOC(=N)OC1 → C=CC#CC(=C)N=O.N=C=O (retro-[4+2] cycloaddition)

Reactant (Å):
C -3.202 0.996 2.563
C -2.133 0.207 2.720
C -1.114 0.068 1.738
C -0.213 -0.090 0.944
C 0.792 -0.194 -0.052
N 1.856 -0.867 0.205
O 2.797 -0.821 -0.858
C 2.335 -0.958 -2.135
N 3.076 -1.512 -2.983
O 1.101 -0.464 -2.377
C 0.627 0.447 -1.391
H -3.344 1.576 1.664
H -3.948 1.070 3.339
H -2.004 -0.367 3.629
H 2.647 -1.451 -3.900
H 1.196 1.379 -1.433
H -0.414 0.639 -1.621

Transition state (Å), 51.0 kcal/mol above it:
C -3.303 0.751 2.635
C -2.174 0.037 2.719
C -1.132 0.096 1.753
C -0.225 0.115 0.951
C 0.827 0.174 -0.002
N 1.951 -0.553 0.242
O 2.716 -0.683 -0.767
C 2.021 -1.045 -2.473
N 3.029 -1.554 -2.974
O 0.858 -0.685 -2.474
C 0.732 0.855 -1.206
H -3.479 1.426 1.810
H -4.065 0.664 3.394
H -2.016 -0.634 3.554
H 2.877 -1.831 -3.938
H 1.639 1.240 -1.647
H -0.207 1.283 -1.520

Product (Å), at 15.6 kcal/mol:
C -3.397 0.631 2.966
C -2.251 -0.062 2.991
C -1.247 0.061 1.992
C -0.384 0.184 1.150
C 0.621 0.312 0.156
N 1.746 -0.635 0.331
O 2.525 -0.643 -0.592
C 2.194 -1.162 -3.689
N 3.374 -1.358 -3.901
O 1.106 -0.824 -3.446
C 0.608 1.195 -0.849
H -3.614 1.319 2.163
H -4.127 0.517 3.754
H -2.043 -0.750 3.801
H 3.737 -2.222 -4.243
H 1.413 1.203 -1.568
H -0.210 1.889 -0.961

Bond lengths, start to saddle to product (Å; atoms in order): O7-C8 1.36, 1.88, 3.16; O10-C11 1.42, 2.00, 3.33